Isomers by computed energy, kJ/mol (gas phase, no zero-point energy; best shapes found; ±2 kJ/mol)

| isomer | energy |
|---|---|
| C/C=C(/CC)C(=O)F | 0 |
| CCC1=C(F)OCC1 | 78 |
| CC=C=C(F)OCC | 215 |

| isomer | energy |
|---|---|
| C=C(Cl)/C(CC)=N/OC | 0 |
| CCC1=C(Cl)CN1OC | 90 |
| C=C(Cl)/C(=C/C)[N-][OH+]C | 275 |